Calculated relative energies of isomers, kcal/mol (gas phase, electronic energies; best shapes found; from a machine-learned potential)

C=C(C)NC(=O)O  0.0
CC(C)=NC(=O)O  2.6 ± 0.5
C=C(C)N=C(O)O  17.6 ± 0.5
CC1=NC(O)OC1  20.4 ± 0.5
C=C1CC(O)(O)N1  35.6 ± 0.5

---

CS(=O)(=O)N(C(=O)O)C(F)F  0.0
CS(=O)(=NC(=O)O)OC(F)F  20.8 ± 0.8
CS(=O)(=NC(F)F)OC(=O)O  25.1 ± 0.8
C=S(=O)(O)N(C(=O)O)C(F)F  48.1 ± 0.8

---

C[C@H]1CS[C@@H](N)C1  0.0
C[C@H]1CS[C@H](C)N1  4.0 ± 0.5
CC1NCCCS1  4.4 ± 0.5
C=CCSC(C)N  20.6 ± 0.5

---

O=C(O)NC(F)(F)F  0.0
OC(O)=NC(F)(F)F  13.3 ± 0.6
N=C(O)OC(F)(F)F  21.1 ± 0.6

---

CN[C@H]1SBC[C@@H]1CN  0.0
C/N=C/C(CN)CBS  13.9 ± 0.6
C/N=C/SBCCCN  19.7 ± 0.7

---

ClCC1CCC[SiH2]1  0.0
C=CC(CCl)[SiH2]C  13.3 ± 0.5
C=CCC(Cl)[SiH2]C  13.8 ± 0.5
C[C@H]1C[SiH2][C@@H]1CCl  14.5 ± 0.5
C[C@H]1[C@H](CCl)[Si@@H]1C  19.8 ± 0.5

---

O=C(O)N[SiH3]  0.0
N=C(O)O[SiH3]  10.4 ± 0.3
OC(O)=N[SiH3]  19.4 ± 0.3

---

CS(=O)(=O)NC(=O)O  0.0
CS(=O)(=O)N=C(O)O  6.6 ± 0.6
CS(=O)(O)=NC(=O)O  22.9 ± 0.6
CS(=N)(=O)OC(=O)O  29.2 ± 0.6
C=S(=O)(O)NC(=O)O  44.7 ± 0.6

---

CC[Si@](C)(Cl)[C@@H](C)C[SiH2]C  0.0
CC[Si](C)(C)C(Cl)[SiH](C)C  16.2 ± 0.7
CC[Si](C)(C)C(Cl)C[SiH2]C  29.6 ± 0.7
CC[Si](C)(C)CC(Cl)[SiH2]C  30.0 ± 0.7

---

N=C1C=CN(C(=O)O)C1  0.0
C=CN1CC(=N)OC1=O  6.0 ± 0.6
C=CN(CC#N)C(=O)O  8.9 ± 0.6
C=C=NC/C=N/C(=O)O  39.3 ± 0.6
C=C=NC/C=N\C(=O)O  40.2 ± 0.6